[1,3] hydrogen shift: 10 computed examples (gas phase, electronic energies; closed-shell steps only)

(barrier, reaction energy; kcal/mol)
C/C=C(/CCC(C)=O)N(C)C>>C/C=C(/C/C=C(\C)O)N(C)C  67.0 ± 0.8  11.3 ± 0.8
N/C=C\OP(=O)(O)O>>N/C=C\[OH+]P(=O)([O-])O  44.9 ± 0.6  30.0 ± 0.6
CC(=O)OC1(C)CC1>>C=C(O)OC1(C)CC1  76.6 ± 0.3  25.3 ± 0.3
O=C1CCC(=O)C1Cl>>O=C1CCC(O)=C1Cl  70.3 ± 0.6  -6.4 ± 0.6
CC(C)=C(P)CO>>CC(C)/C(P)=C/O  73.0 ± 0.5  -5.9 ± 0.5
CP(C)CN=C=O>>CP(C)/C=N/C=O  82.3 ± 0.5  15.9 ± 0.5
NC(=O)CN=C=O>>N/C(O)=C\N=C=O  64.2 ± 0.5  21.2 ± 0.5
C[SiH2]C(=N)N(C)C(=O)[SiH2]C>>C/[SiH]=C(\O)N(C)C(=N)[SiH2]C  67.3 ± 0.7  41.7 ± 0.7
O=C=NCF>>O=C/N=C/F  77.5 ± 0.3  14.0 ± 0.3
CCC(=S)C(=O)OC#N>>C/C=C(\S)C(=O)OC#N  62.6 ± 0.6  -5.6 ± 0.7